Calculated reactions, lowest barriers found (gas phase, no zero-point energy; relative to separate molecules)

**C#CC1=CC(=O)C=CC1=O.O=[O+][O-]**

| product | barrier (kJ/mol) | reaction energy (kJ/mol) | kind |
|---|---|---|---|
| C#CC1=CC(=O)[C@H]2OOO[C@H]2C1=O | 25 ± 2 | -176 ± 2 | [3+2] cycloaddition |
| O=C1C=CC(=O)C(C2=COOO2)=C1 | 37 ± 2 | -280 ± 2 | [3+2] cycloaddition |
| C#CC1=CC(=O)C=CC12OOOO2 | 96 ± 2 | 50 ± 2 | [3+2] cycloaddition |
| C#CC1=CC(=O)C(OOO)=CC1=O | 150 ± 9 | -194 ± 2 | addition |